[R]NC(C)=O with hydrogen chloride: computed barriers against R (electronic energies, gas phase; reactants and products apart; lowest routes found; ±0.5 kcal/mol)

R = methyl: CNC(C)=O.Cl → CC(=O)Cl.CN

| R | barrier (kcal/mol) | reaction energy (kcal/mol) |
|---|---|---|
| chloromethyl | 22 | 9 |
| methyl | 20 | 14 |
| 2-hydroxyethyl | 23 | 14 |
| propargyl | 18 | 12 |
| H | 21 | 9 |
| dimethylphosphino | 24 | 12 |